Computed reactions, easiest found (gas phase, no zero-point energy; products apart; closed-shell steps only; from a machine-learned potential, ±3 kJ/mol)

C=CCS/C=C/C1CCC1
* C=CCC(C=S)C1CCC1, reaction energy -4 kJ/mol, activation energy 112 kJ/mol  ([3,3] sigmatropic shift)
* C1CC([C@@H]2C[C@H]3CS[C@H]32)C1, reaction energy 4 kJ/mol, activation energy 341 kJ/mol

---

C/C=N/C(N)(CN)C(N)=S
* CC#N.NC/C([NH3+])=C(\N)[S-], reaction energy 123 kJ/mol, activation energy 243 kJ/mol
* C=CNC(N)(CN)C(N)=S, reaction energy 21 kJ/mol, activation energy 310 kJ/mol  ([1,3] hydrogen shift)
* C/C=N/C(=N)C(N)=S.CN, reaction energy 82 kJ/mol, activation energy 445 kJ/mol  (loss of methylamine)

---

C=CSC(C)(O)O
* CC(=O)O.CC=S, reaction energy -28 kJ/mol, activation energy 118 kJ/mol  (loss of acetic acid)
* C=CSC(C)=O.O, reaction energy -4 kJ/mol, activation energy 175 kJ/mol  (loss of water)
* C=C(O)O.CC=S, reaction energy 84 kJ/mol, activation energy 205 kJ/mol